Calculated barriers (gas phase, electronic energies; ±0.6 kcal/mol)

reaction, barrier (kcal/mol)
N#C/C=C(O)\N=C\O -> N#C/C=C(/O)NC=O | 37
N#C/C=C(O)\N=C\O -> N=C=C/C(O)=N\C=O | 38
N#C/C=C(O)\N=C\O -> N#C/C=C([O-])\[NH+]=C\O | 39
N#C/C=C(O)\N=C\O -> N#CC/C(O)=N\[C]O | 55